Calculated barriers (gas phase, electronic energies; relative to separate molecules; closed-shell steps only; from a machine-learned potential)

reaction, barrier (kcal/mol)
CC(=O)C(F)SCN>>C=N.CC(=O)C(F)S  43.9 ± 0.6
CC(=O)C(F)SCN>>C/C(O)=C/F.NC=S  52.2 ± 0.6
CC(=O)C(F)SCN>>CC(=O)C(F)[NH2+]C[S-]  62.5 ± 0.6
CC(=O)C(F)SCN>>C/C(O)=C(\F)SCN  65.9 ± 0.6
CC(=O)C(F)SCN>>C=C(O)C(F)SCN  72.5 ± 0.6
CC(=O)C(F)SCN>>C.O=C1NCSC1F  74.3 ± 0.6
C=CC#CC(=O)CCC>>C=C.C=CC#CC(=C)O  60.6 ± 0.4
C=CC#CC(=O)CCC>>C=C=C=C=C(O)CCC  66.6 ± 0.4
C=CC#CC(=O)CCC>>C=CC#C/C(O)=C\CC  68.2 ± 0.4
C=CC#CC(=O)CCC>>CCCC(O)=C=C1C=C1  81.7 ± 0.5
C=CC#CC(=O)CCC>>CC1CC=C=CC(=O)C1  111.4 ± 0.4
CC(=O)C1=CCC1.[CH2-][S+](C)C>>C/C([O-])=C1/CCC1C[S+](C)C  12.2 ± 0.8
CC(=O)C1=CCC1.[CH2-][S+](C)C>>C=C([O-])C1=CCC1.C[S+](C)C  15.2 ± 0.8
CC(=O)C1=CCC1.[CH2-][S+](C)C>>[CH2-][S+](C)CC1CCC1C(C)=O  79.0 ± 0.8
COC1(NN)C=CC=N1>>COC1C=CN=C1NN  32.8 ± 0.6
COC1(NN)C=CC=N1>>C=O.NNC1=NCC=C1  35.9 ± 0.6
COC1(NN)C=CC=N1>>C=O.NNC1=CCC=N1  42.7 ± 0.6
COC1(NN)C=CC=N1>>COC1([N-]N)C=CC=[NH+]1  47.4 ± 0.6
COC1(NN)C=CC=N1>>CO[C@]12N=CC[C@H]1NN2  56.9 ± 0.7
O=C1OC(=S)S1.O[C-]1C2O[S+]12>>O=C1SO[C@H]1[C@]1(O)OC(=S)S1  10.4 ± 0.8
O=C1OC(=S)S1.O[C-]1C2O[S+]12>>O=C1O[C@H](S[C@H]2OSC2=O)S1  19.8 ± 0.8
C/C(N)=C(/CF)C(C)C>>C=C(C(C)=N)C(C)C.F  25.2 ± 0.6
C/C(N)=C(/CF)C(C)C>>C=C(C(C)C)C(C)(N)F  46.6 ± 0.7
C/C(N)=C(/CF)C(C)C>>CC(=N)C(CF)C(C)C  61.6 ± 0.6
C/C(N)=C(/CF)C(C)C>>C=C(N)C(=C)C(C)C.F  77.0 ± 0.6
C/C(N)=C(/CF)C(C)C>>CC(C)[C@]1(CF)C[C@H]1N  79.0 ± 2.1
COC(C)(Br)SCN>>Br.C=C(OC)SCN  22.5 ± 0.6
COC(C)(Br)SCN>>CC(=O)Br.CSCN  71.2 ± 0.6
COC(C)(Br)SCN>>C=C(Br)SCN.CO  75.5 ± 0.6
C#C[C@]1(O)C=C(O)[C@@H]1C>>C#C/C(O)=C\C(O)=C\C  25.6 ± 0.4
C#C[C@]1(O)C=C(O)[C@@H]1C>>C#C/C(O)=C/C(O)=C\C  40.4 ± 0.5
C#C[C@]1(O)C=C(O)[C@@H]1C>>C=C1[C@@H]2C(=O)[C@H](C)[C@]12O  55.1 ± 0.4
C#C[C@]1(O)C=C(O)[C@@H]1C>>C#C[C@]1(O)CC(=O)[C@@H]1C  68.0 ± 0.4
C#C[C@]1(O)C=C(O)[C@@H]1C>>C#CC(=O)C(C)C(=C)O  68.4 ± 0.4
C#C[C@]1(O)C=C(O)[C@@H]1C>>C#CC(O)(C=C=O)CC  75.5 ± 0.4
C#C[C@]1(O)C=C(O)[C@@H]1C>>C=C1O[C@]12C=C(O)[C@@H]2C  77.2 ± 0.4